Calculated reactions, lowest barriers found (gas phase, electronic energies; reactants and products apart; closed-shell steps only; from a machine-learned potential, ±0.5 kcal/mol)

{
 "reactant": "N=C(S)C(N)Cl",
 "reactions_kcal_mol": [
  {
   "product": "Cl.N=C([S-])C=[NH2+]",
   "barrier": 22,
   "reaction_energy": 24,
   "type": "loss of hydrogen chloride"
  },
  {
   "product": "Cl.N=CC(=N)S",
   "barrier": 26,
   "reaction_energy": 17,
   "type": "loss of hydrogen chloride"
  },
  {
   "product": "NC(=S)C(N)Cl",
   "barrier": 30,
   "reaction_energy": -10,
   "type": "[1,3] hydrogen shift"
  },
  {
   "product": "N=C(Cl)C(N)S",
   "barrier": 42,
   "reaction_energy": 3
  },
  {
   "product": "N#CC(N)Cl.S",
   "barrier": 62,
   "reaction_energy": 12,
   "type": "loss of hydrogen sulfide"
  },
  {
   "product": "N/C(S)=C(/N)Cl",
   "barrier": 66,
   "reaction_energy": 4,
   "type": "[1,3] hydrogen shift"
  }
 ]
}

{
 "reactant": "C[C@H]1C=C[C@@H]1OC(Cl)=C=S",
 "reactions_kcal_mol": [
  {
   "product": "C[C@@H]1C=C[C@H]1C(=S)C(=O)Cl",
   "barrier": 23,
   "reaction_energy": -37,
   "type": "[3,3] sigmatropic shift"
  }
 ]
}

{
 "reactant": "C=CCN(S)C=C",
 "reactions_kcal_mol": [
  {
   "product": "C=CCC/C=N/S",
   "barrier": 37,
   "reaction_energy": -10,
   "type": "[3,3] sigmatropic shift"
  },
  {
   "product": "C=CCC/C=N\\S",
   "barrier": 43,
   "reaction_energy": -9,
   "type": "[3,3] sigmatropic shift"
  },
  {
   "product": "C=C=NS.C=CC",
   "barrier": 62,
   "reaction_energy": 21,
   "type": "loss of propene"
  }
 ]
}

{
 "reactant": "CC1(C#N)NS1.NNSCS",
 "reactions_kcal_mol": [
  {
   "product": "CC1(C(=N)N(N)SCS)NS1",
   "barrier": 46,
   "reaction_energy": -17,
   "type": "addition"
  },
  {
   "product": "CC1(C(=N)SCSNN)NS1",
   "barrier": 51,
   "reaction_energy": -16,
   "type": "addition"
  }
 ]
}